Calculated reaction energies (gas phase, electronic energies; relative to separate molecules; products apart, ions in contact; closed-shell steps only; from a machine-learned potential, ±0.5 kcal/mol)

**CCC1=C=CNC(C)O1**
* C/C=[NH+]\C=C=C([O-])CC, energy change 11 kcal/mol  (ring opening)
* CC=O.CCC#CC=N, energy change -2 kcal/mol  (retro-[4+2] cycloaddition)
* CCC#CCNC(C)=O, energy change -38 kcal/mol
* CCC1=C2CN2C(C)O1, energy change 8 kcal/mol

**FB(F)F.N#CO**
* F.O=C=NB(F)F, energy change -14 kcal/mol
* O/C(F)=N/B(F)F, energy change -6 kcal/mol
* F.N#COB(F)F, energy change 9 kcal/mol
* N#CF.OB(F)F, energy change 24 kcal/mol
* O/C(=N\F)B(F)F, energy change 60 kcal/mol

**C=C(C)C[N+](=C)C**
* C[C+]1CCN(C)C1, energy change 22 kcal/mol  (ring closure (ring of 5))
* C#[N+]C.C=C(C)C, energy change 33 kcal/mol
* C.C=[N+]=CC(=C)C, energy change 22 kcal/mol  (loss of methane)

**C=CC#N.Cl**
* C=CC(=N)Cl, energy change -6 kcal/mol  (addition)
* N=C=CCCl, energy change 8 kcal/mol  (addition)
* N#CCCCl, energy change -18 kcal/mol  (addition)
* CC(Cl)C#N, energy change -15 kcal/mol  (addition)

**C1CC[SiH2]C1.CB1CNN1**
* CNNB(C)C1CCC[SiH2]1, energy change -32 kcal/mol
* C1=CC[SiH2]C1.CBNNC, energy change -2 kcal/mol

**N#CCl.O=[O+][O-]**
* ClC1=NOOO1, energy change -20 kcal/mol  ([3+2] cycloaddition)

**C[C@]1(S)OC[C@@H]1Cl**
* CC(=S)C(Cl)CO, energy change -10 kcal/mol
* C/C(S)=C\Cl.C=O, energy change 13 kcal/mol  (retro-[2+2] cycloaddition)
* C=C(S)C(Cl)CO, energy change -6 kcal/mol
* C=C1OCC1Cl.S, energy change 22 kcal/mol  (loss of hydrogen sulfide)
* CC1=C(Cl)CO1.S, energy change 25 kcal/mol  (loss of hydrogen sulfide)
* CC(=S)OCCCl, energy change -16 kcal/mol

**C=CC#N.[SiH4]**
* CC=C=N[SiH3], energy change -20 kcal/mol  (addition)
* C=C/C=N/[SiH3], energy change -23 kcal/mol  (addition)
* CC([SiH3])C#N, energy change -32 kcal/mol  (addition)
* N#CCC[SiH3], energy change -31 kcal/mol  (addition)
* N=C=CC[SiH3], energy change -5 kcal/mol  (addition)
* C=C([SiH3])C#N.[H][H], energy change 4 kcal/mol